Calculated reactions, lowest barriers found (gas phase, no zero-point energy; reactants and products apart)

reaction, reaction energy, barrier (eV)
CCc1ccc[nH]1 -> CCC1=NCC=C1 | +0.51 ± 0.02 | 2.09 ± 0.02
CCc1ccc[nH]1 -> CCC1C=CC=N1 | +0.66 ± 0.02 | 2.09 ± 0.02
CCc1ccc[nH]1 -> C1=CC2(CC2)NC1 | +1.60 ± 0.02 | 3.81 ± 0.02
CCc1ccc[nH]1 -> C/C=C1/C=CCN1 | +0.85 ± 0.02 | 3.99 ± 0.02
CC(=S)C(O)=C=C=C(F)Br -> C/C(S)=C1/OC1=C=C(F)Br | +1.51 ± 0.03 | 2.06 ± 0.09
CC(=S)C(O)=C=C=C(F)Br -> C[C@@]12S[C@]1(/C=C(/F)Br)C2=O | +0.16 ± 0.03 | 2.90 ± 0.04
CC(=S)C(O)=C=C=C(F)Br -> CC=S.O=C=C=C=C(F)Br | +1.46 ± 0.03 | 4.64 ± 0.03
CC(Br)SC=S.O[C@@H]1C[C@H](F)O1 -> C[C@@H](Br)S[C@@H](S)O[C@@H]1C[C@H](F)O1 | -0.30 ± 0.04 | 1.79 ± 0.04
CC(Br)SC=S.O[C@@H]1C[C@H](F)O1 -> C[C@@H](Br)SCSO[C@@H]1C[C@H](F)O1 | +0.02 ± 0.04 | 2.58 ± 0.04
C#C[C@H]1[C@H]2C[C@@H]12.ClC1C=CCO1 -> Cl[C@@H]1OC=C[C@H]1/C=C/[C@H]1[C@H]2C[C@@H]12 | -1.67 ± 0.04 | 1.61 ± 0.04
C#C[C@H]1[C@H]2C[C@@H]12.ClC1C=CCO1 -> C=C([C@@H]1[C@@H]2C[C@@H]21)[C@@H]1C=C(Cl)OC1 | -1.54 ± 0.04 | 1.94 ± 0.04
C#CCc1ccc(C=C)[nH]1 -> C#CCC1=NC(C=C)C=C1 | +0.82 ± 0.03 | 2.28 ± 0.03
C#CCc1ccc(C=C)[nH]1 -> C#CCC1=N/C(=C\C)C=C1 | +0.33 ± 0.03 | 2.30 ± 0.03
C#CCc1ccc(C=C)[nH]1 -> C=CC1=NC2(C=C1)CC2=C | +0.70 ± 0.03 | 2.78 ± 0.09
C[C@@H](P)[C@@H](/C=C(/F)Cl)N=N -> C[C@@H](P)/C=C/[C@H](F)Cl.N#N | -2.48 ± 0.03 | 0.65 ± 0.03
C[C@@H](P)[C@@H](/C=C(/F)Cl)N=N -> C[C@@H](P)/C=C\[C@@H](F)Cl.N#N | -2.40 ± 0.03 | 0.99 ± 0.03